Computed activation energies (electronic energies, gas phase; relative to separate molecules; closed-shell steps only)

{
  "reactant": "O/N=C/CC1CCC1",
  "reactions_kj_mol": [
    {
      "product": "N#CCC1CCC1.O",
      "barrier": 255,
      "error": 2,
      "type": "loss of water"
    }
  ]
}


{
  "reactant": "COC/N=C(\\F)N(C)[SiH](N)F",
  "reactions_kj_mol": [
    {
      "product": "C=N[C@H](F)N(C)[Si@@H](N)F.C=O",
      "barrier": 234,
      "error": 3,
      "type": "loss of formaldehyde"
    },
    {
      "product": "C/N=[Si](/N)F.COC/N=C\\F",
      "barrier": 372,
      "error": 3
    }
  ]
}


{
  "reactant": "C/N=N/C1=CC1.O[C@H]1[C@H](S)[C@H]1Cl",
  "reactions_kj_mol": [
    {
      "product": "CN(N=C1CC1)[C@]1(Cl)[C@@H](O)[C@@H]1S",
      "barrier": 203,
      "error": 9,
      "type": "addition"
    }
  ]
}


{
  "reactant": "[BH3-][N+](=C)CS",
  "reactions_kj_mol": [
    {
      "product": "BN(C)CS",
      "barrier": 124,
      "error": 2,
      "type": "[1,3] hydrogen shift"
    },
    {
      "product": "C=[N+]1[BH2-]SC1.[H][H]",
      "barrier": 188,
      "error": 2,
      "type": "loss of hydrogen"
    },
    {
      "product": "BN1CSC1.[H][H]",
      "barrier": 206,
      "error": 2,
      "type": "loss of hydrogen"
    },
    {
      "product": "BN=C.CS",
      "barrier": 332,
      "error": 2,
      "type": "loss of methanethiol"
    }
  ]
}